Isomers by computed energy, eV (gas phase, no zero-point energy; best shapes found)

C=C(C)/C(N)=N/CC < C=CC(=N)N(C)CC < C=C=C(N)N(C)CC < C=C[C-](N)[N+](=C)CC
0.00, 0.47 ± 0.02, 1.47 ± 0.02, 1.79 ± 0.02

CC1=CCC(=N)C[SiH]1C < CC1=CCC(N)=C[SiH]1C < C[Si@@H]1[C@@H]2[C@@H](N)C=C[C@@]21C < C/C=C/CC(=N)/C=[SiH]\C < CC1=C[CH-]C([NH3+])=C[SiH]1C
0.00, 0.01 ± 0.03, 1.21 ± 0.03, 1.94 ± 0.03, 2.05 ± 0.03

CC(=N)CC(C)S < C[C@@H]1C[C@H](C)NS1 < C[C@@H]1C[C@@](C)(N)S1
0.00, 0.06 ± 0.02, 0.08 ± 0.02

N#CC1NN1 < N=C([NH-])C#[NH+] < N=C=C1NN1
0.00, 0.68 ± 0.02, 1.75 ± 0.02

CC1CCCN=C(O)C1 < C/C=C/C(O)=N\CCC < C=C/C=C(\O)NCCC < CC/C=N\C(O)=C/CC
0.00, 0.73 ± 0.03, 1.15 ± 0.03, 1.18 ± 0.03

C=NC(C)/C(=C\C(=O)S)NC < CN/C(=C/C(=O)S)C1CN1C < CN/C(=C/C(O)=S)C1CN1C < C=NC/C=C(/CC(=O)S)NC < C/[NH+]=C(\CC(=O)[S-])C1CN1C
0.00, 0.60 ± 0.03, 0.66 ± 0.03, 0.68 ± 0.03, 1.32 ± 0.03